Computed reactions and their energies (gas phase, electronic energies; products apart; machine-learned potential, ±0.7 kcal/mol)

From CC(Cl)CC(=O)N=C=C=O
- C=C(C)Cl.O=C=CN=C=O: reaction energy -7.2 kcal/mol
- C=CCC(=O)N=C=C=O.Cl: reaction energy +22.1 kcal/mol
- CC(Cl)/C=C(/O)N=C=C=O: reaction energy +11.6 kcal/mol